Isomers, calculated energies in kJ/mol (gas phase, electronic energies; best shapes found; from a machine-learned potential, ±3 kJ/mol)

| isomer | energy |
|---|---|
| C=C(F)C(C)(F)SS | 0 |
| CC1(F)S(=S)C1(C)F | 62 |
| C[C@@]1(F)S(=S)[C@@]1(C)F | 64 |

---

| isomer | energy |
|---|---|
| C=CCCOP(C)(=O)OC | 0 |
| COP12(C)OCCC1CO2 | 120 |
| C=CCCOP(=C)(O)OC | 175 |

---

| isomer | energy |
|---|---|
| COP(C)(=O)OCCC#N | 0 |
| COP(C)(=O)OCC=C=N | 115 |
| C=P(O)(OC)OCCC#N | 180 |

---

| isomer | energy |
|---|---|
| COP(=O)(CC(C)O)OC | 0 |
| COP(=O)(CCCO)OC | 26 |
| COP1(O)(OC)CCCO1 | 78 |
| COP(O)(=CCCO)OC | 189 |
| COP1(O)(OC)CCC1O | 209 |
| COP1(O)(CCCO)CO1 | 234 |

---

| isomer | energy |
|---|---|
| CB1CC(C)O1 | 0 |
| C=COB(C)C | 9 |
| CB(C)CC=O | 96 |
| CB(C)/C=C/O | 101 |
| CB(C)/C=C\O | 105 |
| C[BH-](C)CC#[O+] | 214 |

---

| isomer | energy |
|---|---|
| FC1=NC(=S)OCC1 | 0 |
| FC1(N=C=S)CCO1 | 29 |
| O=CC/C(F)=N\C=S | 43 |
| FC(=S)/N=C1\CCO1 | 55 |

---

| isomer | energy |
|---|---|
| CC(S)/C(N)=C\C=N\N | 0 |
| C/C(S)=C(/N)CCN=N | 29 |
| C=C(S)/C(N)=C/CNN | 54 |
| C/C(S)=C(/N)C1CN1N | 85 |

---

| isomer | energy |
|---|---|
| COC1(C)CB(C)O1 | 0 |
| C=C(OC)OB(C)C | 10 |
| COC(=O)CB(C)C | 20 |

---

| isomer | energy |
|---|---|
| CC1(C)CC[Si]1(C)N | 0 |
| CC(C)CC[Si](C)=N | 105 |
| CCC(C)(C)[Si](C)=N | 113 |
| C=[Si](N)C(C)(C)CC | 123 |

---

| isomer | energy |
|---|---|
| CB(C)Cc1ccc(N)cc1 | 0 |
| CB(C)CC1C=CC(=N)C=C1 | 112 |
| CB(C)CC1=CCC(=N)C=C1 | 113 |